Easiest reactions found, calculated (gas phase, no zero-point energy; relative to separate molecules; closed-shell steps only)

Reactions of CN(C)/C=C/c1ccncc1.CS

| product | reaction energy (kcal/mol) | barrier (kcal/mol) | kind |
|---|---|---|---|
| CSC(Cc1ccncc1)N(C)C | -15.4 ± 0.9 | 29.9 ± 0.9 | addition |

Reactions of CS[C@H]1SN[C@@]1(C)O

| product | reaction energy (kcal/mol) | barrier (kcal/mol) | kind |
|---|---|---|---|
| CSC(SN)C(C)=O | -11.8 ± 0.6 | 40.5 ± 0.6 |  |
| C/[S+]=C/C(C)(O)N[S-] | 21.9 ± 2.1 | 40.8 ± 2.1 | ring opening |

Reactions of O=C=CCc1ccccc1.O=[O+][O-]

| product | reaction energy (kcal/mol) | barrier (kcal/mol) | kind |
|---|---|---|---|
| O=C1OOOC1Cc1ccccc1 | -72.8 ± 0.7 | 4.9 ± 0.5 | [3+2] cycloaddition |
| O=C=CCC1=CC=C[C@H]2OOO[C@@H]12 | -23.1 ± 0.8 | 12.1 ± 0.7 | [3+2] cycloaddition |
| O=C=CCC1=C[C@H]2OOO[C@H]2C=C1 | -23.1 ± 0.7 | 14.1 ± 0.7 | [3+2] cycloaddition |
| O=C=CCc1ccccc1OOO | -44.8 ± 0.5 | 32.5 ± 2.1 | addition |

Reactions of CC(=O)C/C=C/N(C)C.P

| product | reaction energy (kcal/mol) | barrier (kcal/mol) | kind |
|---|---|---|---|
| CC(=O)CCC(P)N(C)C | -17.5 ± 0.7 | 44.0 ± 2.1 | addition |
| CC(=O)CC(P)CN(C)C | -19.1 ± 0.7 | 56.9 ± 0.7 | addition |
| CC(C/C=C/N(C)C)OP | -14.7 ± 0.7 | 65.7 ± 0.7 | addition |

Reactions of CCC1=[SiH]CC=N1

| product | reaction energy (kcal/mol) | barrier (kcal/mol) | kind |
|---|---|---|---|
| C=C/N=C1\[SiH2]C1C | 20.8 ± 0.5 | 49.5 ± 0.5 |  |

Reactions of CC/C=C/N(C)C.c1ccoc1

| product | reaction energy (kcal/mol) | barrier (kcal/mol) | kind |
|---|---|---|---|
| CC[C@H]1[C@H](N(C)C)[C@H]2C=C[C@@H]1O2 | -7.3 ± 0.8 | 29.1 ± 0.8 | [4+2] cycloaddition |

Reactions of CN(C)/C=C/c1ccccc1.N

| product | reaction energy (kcal/mol) | barrier (kcal/mol) | kind |
|---|---|---|---|
| CN(C)C(N)Cc1ccccc1 | -9.8 ± 0.8 | 57.0 ± 0.8 | addition |
| CN(C)/C=C/[C@H]1C=CC=C[C@@H]1N | 23.9 ± 0.8 | 74.0 ± 0.8 | addition |

Reactions of CN(C)/C=C/C1CCC1.O

| product | reaction energy (kcal/mol) | barrier (kcal/mol) | kind |
|---|---|---|---|
| CN(C)C(O)CC1CCC1 | -12.1 ± 0.7 | 39.2 ± 0.7 | addition |
| CN(C)CC(O)C1CCC1 | -10.5 ± 0.7 | 64.0 ± 0.7 | addition |